Easiest reactions found, calculated (gas phase, electronic energies; reactants and products apart; closed-shell steps only; from a machine-learned potential)

{"reactant": "CCP(CO)ON", "reactions_ev": [{"product": "C/C=P/CO.NO", "barrier": 2.85, "reaction_energy": 1.53, "error": 0.02}, {"product": "C=P(O)(CC)ON", "barrier": 3.09, "reaction_energy": -0.5, "error": 0.02, "type": "[1,2] shift of a group"}, {"product": "C=O.CCPON", "barrier": 3.88, "reaction_energy": 0.98, "error": 0.02, "type": "loss of formaldehyde"}]}

* * *

{"reactant": "CC1[BH2-]OC(F)=[N+]1C", "reactions_ev": [{"product": "C[C@H]1BO[C@@H](F)N1C", "barrier": 1.89, "reaction_energy": -0.57, "error": 0.02, "type": "hydrogen shift"}, {"product": "CC1=[N+](C)C(F)O[BH2-]1", "barrier": 3.56, "reaction_energy": 0.12, "error": 0.02, "type": "[1,3] hydrogen shift"}, {"product": "C.C[n+]1c[bH-]oc1F", "barrier": 3.92, "reaction_energy": 0.62, "error": 0.09, "type": "loss of methane"}]}

* * *

{"reactant": "C[C@@H]1C[C@@H](N)C1.O=C1NSSN1", "reactions_ev": [{"product": "C[C@@H]1C[C@@H](NC2(O)NSSN2)C1", "barrier": 1.66, "reaction_energy": -0.39, "error": 0.04, "type": "addition"}]}

* * *

{"reactant": "CO/C=C(\\C)NCN", "reactions_ev": [{"product": "C=N.COCC(C)=N", "barrier": 2.02, "reaction_energy": 0.61, "error": 0.03}, {"product": "C=N/C(C)=C/OC.N", "barrier": 2.47, "reaction_energy": 0.57, "error": 0.02, "type": "loss of ammonia"}]}

* * *

{"reactant": "CC(N)/C(=C\\O)CN", "reactions_ev": [{"product": "C.N/C=C(\\C=O)CN", "barrier": 2.74, "reaction_energy": 0.02, "error": 0.03, "type": "loss of methane"}, {"product": "C=C(C=O)C(C)N.N", "barrier": 2.97, "reaction_energy": 0.21, "error": 0.02, "type": "loss of ammonia"}, {"product": "C[C@H](N)[C@@]1(CO)CN1", "barrier": 3.7, "reaction_energy": 0.56, "error": 0.03}]}

* * *

{"reactant": "NOC1(O)OC(N)=C1CCl", "reactions_ev": [{"product": "NO/C(O)=C(/CCl)C(N)=O", "barrier": 0.27, "reaction_energy": -1.27, "error": 0.03, "type": "ring opening"}]}